Lowest calculated barriers found (gas phase, no zero-point energy; products apart; closed-shell steps only)

Start: CC(=O)CC1C=CCCC1
* C=C.C=C/C=C/CC(C)=O, Ea = 67.4 ± 0.5 kcal/mol; ΔE 44.3 ± 0.4 kcal/mol  (retro-[4+2] cycloaddition)
* C/C(O)=C\C1C=CCCC1, Ea = 69.4 ± 0.4 kcal/mol; ΔE 11.5 ± 0.4 kcal/mol  ([1,3] hydrogen shift)
* CC1=C[C@@H]2CCCC[C@@H]2O1, Ea = 74.6 ± 0.4 kcal/mol; ΔE 0.9 ± 0.4 kcal/mol
* C.O=C=CC1C=CCCC1, Ea = 90.0 ± 0.4 kcal/mol; ΔE 26.3 ± 0.4 kcal/mol  (loss of methane)
* C=CCC(C=C)CC(C)=O, Ea = 93.6 ± 0.4 kcal/mol; ΔE 23.3 ± 0.4 kcal/mol
* O=C1C[C@@H]2CCCC[C@H]2C1, Ea = 96.2 ± 0.4 kcal/mol; ΔE -15.8 ± 0.4 kcal/mol

Start: FCC1CC=CCC1
* C=C1CC=CCC1.F, Ea = 63.5 ± 0.6 kcal/mol; ΔE 11.7 ± 0.6 kcal/mol  (loss of hydrogen fluoride)
* C=CC=C.C=CCF, Ea = 67.1 ± 0.6 kcal/mol; ΔE 45.4 ± 0.6 kcal/mol  (retro-[4+2] cycloaddition)
* C=CCCC/C=C/F, Ea = 76.1 ± 0.6 kcal/mol; ΔE 23.8 ± 0.6 kcal/mol
* C=CCCC/C=C\F, Ea = 77.2 ± 0.6 kcal/mol; ΔE 23.2 ± 0.6 kcal/mol
* C=CCC/C=C/CF, Ea = 90.3 ± 0.6 kcal/mol; ΔE 23.6 ± 0.6 kcal/mol

Start: CC(C)(C)[C@@H]1CCC=C[C@H]1S
* CC(C)(C)C1C=CC=CC1.S, Ea = 50.1 ± 0.8 kcal/mol; ΔE 16.4 ± 0.8 kcal/mol  (loss of hydrogen sulfide)
* CC(C)(C)CCC/C=C\C=S, Ea = 78.8 ± 0.8 kcal/mol; ΔE 13.2 ± 0.8 kcal/mol
* C=C(C)C.SC1C=CCCC1, Ea = 108.4 ± 0.8 kcal/mol; ΔE 19.2 ± 0.8 kcal/mol

Start: OC[C@@H]1CCC=C[C@@H]1[C@H]1CO1
* OC[C@H]1OC[C@@H]2CCC=C[C@@H]21, Ea = 48.0 ± 0.5 kcal/mol; ΔE -21.0 ± 0.4 kcal/mol
* C1C[C@H]2CO[C@@H](C1)[C@@H]2[C@H]1CO1, Ea = 63.2 ± 0.4 kcal/mol; ΔE -5.7 ± 0.5 kcal/mol
* OC/C=C1\C=CCCC1CO, Ea = 63.9 ± 0.4 kcal/mol; ΔE -10.5 ± 0.5 kcal/mol
* O=CC[C@H]1C=CCC[C@H]1CO, Ea = 64.9 ± 2.0 kcal/mol; ΔE -18.0 ± 0.4 kcal/mol
* CC(=O)[C@H]1C=CCC[C@H]1CO, Ea = 67.2 ± 2.0 kcal/mol; ΔE -26.8 ± 0.4 kcal/mol
* C=C1CCC=C[C@@H]1[C@H]1CO1.O, Ea = 74.6 ± 0.4 kcal/mol; ΔE 13.2 ± 0.4 kcal/mol  (loss of water)
* C1=C[C@H]([C@H]2CO2)CCC1.C=O, Ea = 95.8 ± 0.5 kcal/mol; ΔE 22.4 ± 0.4 kcal/mol  (loss of formaldehyde)